[R]C1NC(=O)NC1=O: calculated barriers for 20 substituents R (gas phase, no zero-point energy; closed-shell steps only; lowest routes found; from a machine-learned potential, ±0.8 kcal/mol)

R = propynyl: CC#CC1NC(=O)NC1=O → CC#CCNC(=O)N=C=O

| R | barrier (kcal/mol) | reaction energy (kcal/mol) |
|---|---|---|
| methyl | 110 | +15 |
| 4-cyanophenyl | 108 | +14 |
| dihydroxyboryl | 114 | +20 |
| 4-pyridyl | 108 | +14 |
| cyano | 98 | +11 |
| isopropenyl | 109 | +15 |
| propynyl | 107 | +13 |
| 4-aminophenyl | 107 | +15 |
| vinyl | 109 | +15 |
| trimethylsilyl | 107 | +18 |
| 4-fluorophenyl | 109 | +15 |
| phenyl | 107 | +15 |
| 2-thienyl | 107 | +14 |
| cyanomethyl | 113 | +13 |
| chloromethyl | 112 | +14 |
| carbamoyl | 111 | +16 |
| 4-(trifluoromethyl)phenyl | 109 | +14 |
| 4-methylphenyl | 107 | +15 |
| 4-chlorophenyl | 108 | +14 |
| silyl | 108 | +16 |